Loss of hydrogen chloride, calculated barrier and reaction energy (gas phase, no zero-point energy; products apart, ions in contact; closed-shell steps only; ±2 kJ/mol)

(barrier, reaction energy; kJ/mol)
CC[C@@]1(Cl)C[C@@H]1SCO | C/C=C1\CC1SCO.Cl | 290 | 113
CC[C@@]1(Cl)C[C@@H]1SCO | CCC1=CC1SCO.Cl | 323 | 159
C[C@@H](N)OC[C@@H](O)Cl | CC(N)OCC=O.Cl | 146 | 56
C/C=C(F)\C(Cl)=N/Cl | C=CC(F)=C=NCl.Cl | 268 | 127
OCC(Cl)SO | Cl.O/C=C/SO | 208 | 61
CC(=O)/[N+](C)=C/Cl | C[N+]#CC(C)=O.Cl | 330 | 86
CCSCC(Cl)CC | C/C=C\CSCC.Cl | 240 | 88
N[C@@]12C[C@@H]1C[C@@](Cl)(C=O)O2 | Cl.N[C@@]12C[C@@H]1C=C(C=O)O2 | 165 | 60
COC(=O)COCCCl | C=COCC(=O)OC.Cl | 277 | 63
ClC1(Br)CCCO1 | BrC1=CCCO1.Cl | 152 | 82
CSC(/C=C(/C)O)CCl | C=C(/C=C(/C)O)SC.Cl | 261 | 53
C=C(CS)C(C)(O)Cl | C=C(O)C(=C)CS.Cl | 146 | 71